Computed reactions, easiest found (electronic energies, gas phase; relative to the pair in contact; products in contact)

**C[C@@H](Cl)[C@@H]1CO1.[F-]**
→ C=CC1CO1.F.[Cl-]: barrier 10.2 ± 0.5 kcal/mol; ΔE -13.5 ± 0.5 kcal/mol
→ C[C@@H](Cl)[C@@H]([O-])CF: barrier 12.3 ± 0.5 kcal/mol; ΔE -6.8 ± 0.5 kcal/mol
→ C/C(Cl)=C\C[O-].F: barrier 14.6 ± 0.5 kcal/mol; ΔE 5.8 ± 0.5 kcal/mol
→ C[C@@H](Cl)[C@H](F)C[O-]: barrier 16.6 ± 0.5 kcal/mol; ΔE -2.3 ± 0.5 kcal/mol
→ C/C=C/C=O.F.[Cl-]: barrier 45.7 ± 2.1 kcal/mol; ΔE -42.6 ± 0.5 kcal/mol
→ C/C=C\OCF.[Cl-]: barrier 50.0 ± 0.5 kcal/mol; ΔE -24.6 ± 0.5 kcal/mol
→ C/C=C\C=O.F.[Cl-]: barrier 51.8 ± 2.1 kcal/mol; ΔE -55.2 ± 0.5 kcal/mol


**CC(C)CCCl.[O-]O**
→ CC(C)CCOO.[Cl-]: barrier 4.9 ± 0.6 kcal/mol; ΔE -36.7 ± 0.6 kcal/mol
→ C=CC(C)C.OO.[Cl-]: barrier 7.0 ± 0.6 kcal/mol; ΔE -35.6 ± 0.6 kcal/mol
→ CC(C)OCCCl.[OH-]: barrier 84.3 ± 0.7 kcal/mol; ΔE -35.8 ± 0.6 kcal/mol


**C[Si](C)(C)CCCl.[OH-]**
→ C=C[Si](C)(C)C.O.[Cl-]: barrier 3.6 ± 0.6 kcal/mol; ΔE -32.1 ± 0.6 kcal/mol
→ O.[CH2-][Si](C)(C)CCCl: barrier 9.9 ± 0.6 kcal/mol; ΔE 7.3 ± 0.6 kcal/mol


**CC(Cl)C(F)F.[OH-]**
→ C[C-](Cl)C(F)F.O: barrier 1.0 ± 0.5 kcal/mol; ΔE -3.2 ± 0.5 kcal/mol
→ CC=C(F)F.O.[Cl-]: barrier 1.8 ± 0.5 kcal/mol; ΔE -38.4 ± 0.5 kcal/mol
→ C=CC(F)F.O.[Cl-]: barrier 12.8 ± 0.5 kcal/mol; ΔE -42.4 ± 0.5 kcal/mol